Computed activation energies (electronic energies, gas phase; closed-shell steps only; from a machine-learned potential)

**CC(=O)NCC(O)(O)c1ccccc1**

| product | barrier (kcal/mol) |
|---|---|
| CC(=O)NCC(=O)c1ccccc1.O | 49 ± 1 |

**C[C@H](F)C(C)(C)[C@@H](C)N**

| product | barrier (kcal/mol) |
|---|---|
| C=CC(C)(C)C(C)N.F | 58 ± 1 |
| C=CC(C)(C)C(C)F.N | 74 ± 1 |
| C=CN.CC(C)C(C)F | 104 ± 1 |
| C=C(C)C(C)N.CCF | 112 ± 1 |

**OC(O)CC1CC1**

| product | barrier (kcal/mol) |
|---|---|
| O.O=CCC1CC1 | 47 ± 1 |
| O.O/C=C/C1CC1 | 70 ± 1 |
| C/C=C/CC(O)O | 71 ± 2 |
| CC1CC1.O=CO | 83 ± 1 |